Computed reactions, easiest found (electronic energies, gas phase; relative to separate molecules; machine-learned potential)

reaction, barrier, reaction energy (kJ/mol)
CNC1(F)C=CC1=O>>CN/C(F)=C\C=C=O,135 ± 2,-7 ± 2
CNC1(F)C=CC1=O>>C=CC(=O)/C(F)=N/C,247 ± 3,-47 ± 2
CNC1(F)C=CC1=O>>C/N=C(\F)CC=C=O,337 ± 9,-43 ± 2
CCC1(N)N=N1.NCC(F)C12[CH-][S+]1O2>>CCC1(N[C@]2([C@H](F)CN)CSO2)N=N1,215 ± 4,-95 ± 4